Lowest calculated barriers found (gas phase, electronic energies; products apart; closed-shell steps only; ±0.03 eV)

Reactant: C/C=C1\CCC[Si]1(C)C
Product: C=[Si](C)/C(=C/C)CCC
Barrier: 3.81 eV
Reaction energy: 1.86 eV

Reactant: C/C=C1\CCC[Si]1(C)C
Product: C.C=CC1=[Si](C)CCC1
Barrier: 4.23 eV
Reaction energy: 2.11 eV

Reactant: C/C=C1\CCC[Si]1(C)C
Product: C=CC/C(=C\C)[SiH](C)C
Barrier: 4.26 eV
Reaction energy: 1.04 eV

Reactant: CC[C@@](C)(Cl)[C@]1(C)C=CS1
Product: CCC(C)(Cl)/C(C)=C/C=S
Barrier: 1.32 eV
Reaction energy: -0.20 eV

Reactant: CC[C@@](C)(Cl)[C@]1(C)C=CS1
Product: C/C=C(/C)Cl.CC1=CCS1
Barrier: 2.75 eV
Reaction energy: 0.92 eV

Reactant: CC[C@@](C)(Cl)[C@]1(C)C=CS1
Product: C/C=C(\C)Cl.CC1=CCS1
Barrier: 2.77 eV
Reaction energy: 0.98 eV

Reactant: CC[C@@](C)(Cl)[C@]1(C)C=CS1
Product: C=C(Cl)CC.CC1=CCS1
Barrier: 2.96 eV
Reaction energy: 1.03 eV

Reactant: CC[C@@](C)(Cl)[C@]1(C)C=CS1
Product: CC[C@@](C)(Cl)[C@]1(C)C[C]S1
Barrier: 3.09 eV
Reaction energy: 2.04 eV

Reactant: CC[C@@](C)(Cl)[C@]1(C)C=CS1
Product: C[C@]12SC[C@H]1CC[C@@]2(C)Cl
Barrier: 4.36 eV
Reaction energy: -0.88 eV